Calculated reaction energies (electronic energies, gas phase; reactants and products apart; closed-shell steps only; from a machine-learned potential, ±0.6 kcal/mol)

Reactant: CC1CC(Cl)=NN1F
Product: CC1C=C(Cl)N=N1.F
Reaction energy: -26.6 kcal/mol

Reactant: CC1CC(Cl)=NN1F
Product: C[C@H]1C[C@](F)(Cl)N=N1
Reaction energy: -39.9 kcal/mol

Reactant: CC1CC(Cl)=NN1F
Product: CC1=NN=C(Cl)C1.F
Reaction energy: -36.2 kcal/mol

Reactant: CC1CC(Cl)=NN1F
Product: C=C(Cl)/N=N\C(C)F
Reaction energy: -7.8 kcal/mol

Reactant: CC1CC(Cl)=NN1F
Product: C=CCC(Cl)/N=N/F
Reaction energy: 8.5 kcal/mol

Reactant: CC1CC(Cl)=NN1F
Product: CF.ClC1=NN=CC1
Reaction energy: -16.6 kcal/mol

Reactant: CNN1[C@@H](C)N[C@H]1P
Product: CCNC(P)/N=N/C
Reaction energy: -13.4 kcal/mol

Reactant: BrSC1CN1.CC=C=C(C)C
Product: CC(C)=C[C@H](C)[C@@]1(SBr)CN1
Reaction energy: -36.0 kcal/mol

Reactant: C/C(N)=C(\N)OC(N)=O
Product: CC(=N)[C@]1(N)O[C@]1(N)O
Reaction energy: 27.8 kcal/mol

Reactant: C/C(N)=C(\N)OC(N)=O
Product: CC(N)(O[C]N)C(N)=O
Reaction energy: 26.0 kcal/mol

Reactant: C/C(N)=C(\N)OC(N)=O
Product: C/C(N)=C(\N)O.N=C=O
Reaction energy: 17.2 kcal/mol

Reactant: C/C(N)=C(\N)OC(N)=O
Product: C[C@]1(N)C(=N)O[C@]1(N)O
Reaction energy: 15.5 kcal/mol

Reactant: C/C(N)=C(\N)OC(N)=O
Product: C/C(N)=C1\NC(N)(O)O1
Reaction energy: 28.7 kcal/mol

Reactant: C#C/C(=N\CC)SN1NN1
Product: C#C/C(=N\CC)S/N=[NH+]/[NH-]
Reaction energy: -27.0 kcal/mol

Reactant: C#C/C(=N\CC)SN1NN1
Product: C#C/C(=N\CC)S/N=[NH+]\[NH-]
Reaction energy: -27.5 kcal/mol

Reactant: C#C/C(=N\CC)SN1NN1
Product: C=C=C(/N=C/C)SN1NN1
Reaction energy: -0.8 kcal/mol

Reactant: C#C/C(=N\CC)SN1NN1
Product: C#CC(=S)NCC.N1=NN1
Reaction energy: -14.6 kcal/mol

Reactant: C#C/C(=N\CC)SN1NN1
Product: C=NC(=C=CC)SN1NN1
Reaction energy: 2.9 kcal/mol

Reactant: C=CN1COCN1CC
Product: C/C=N/COC/N=C/C
Reaction energy: -17.9 kcal/mol

Reactant: C=CN1COCN1CC
Product: C/C=N\CO/C=N\CC
Reaction energy: -18.4 kcal/mol

Reactant: C=CN1COCN1CC
Product: C=C.C=CN1COCN1
Reaction energy: 23.3 kcal/mol

Reactant: CCC(Cl)(Cl)P/C=C/O
Product: CCC(Cl)=[PH](Cl)/C=C/O
Reaction energy: 10.9 kcal/mol

Reactant: CCC(Cl)(Cl)P/C=C/O
Product: CC/C(Cl)=P/C=C/O.Cl
Reaction energy: 11.2 kcal/mol

Reactant: CCC(Cl)(Cl)P/C=C/O
Product: C/C=C(\Cl)P/C=C/O.Cl
Reaction energy: 15.9 kcal/mol

Reactant: CCC(Cl)(Cl)P/C=C/O
Product: CCC(Cl)(Cl)/P=C/CO
Reaction energy: 9.1 kcal/mol

Reactant: CCC(Cl)(Cl)P/C=C/O
Product: CCC(Cl)(Cl)PCC=O
Reaction energy: -4.5 kcal/mol

Reactant: CCC(Cl)(Cl)P/C=C/O
Product: CC=C(Cl)Cl.OCC=P
Reaction energy: 34.2 kcal/mol

Reactant: COC1(NO)CC1
Product: CC/C(=N/O)OC
Reaction energy: -22.9 kcal/mol

Reactant: COC1(NO)CC1
Product: CO.ON=C1CC1
Reaction energy: 19.9 kcal/mol

Reactant: COC1(NO)CC1
Product: CONC1(O)CC1
Reaction energy: -3.1 kcal/mol

Reactant: CC(=S)C([SiH3])(CF)CBr
Product: C=C(CBr)C(C)=S.F[SiH3]
Reaction energy: -23.7 kcal/mol

Reactant: CC(=S)C([SiH3])(CF)CBr
Product: C=C(CF)C(C)=S.[SiH3]Br
Reaction energy: -7.4 kcal/mol

Reactant: CC(=S)C([SiH3])(CF)CBr
Product: C[C@]1(S)[SiH2][C@@]1(CF)CBr
Reaction energy: 12.1 kcal/mol

Reactant: CC(=S)C([SiH3])(CF)CBr
Product: CC(=S)C(Br)(CF)C[SiH3]
Reaction energy: -0.3 kcal/mol

Reactant: CC(=S)C([SiH3])(CF)CBr
Product: C=C(S)C([SiH3])(CF)CBr
Reaction energy: 6.8 kcal/mol

Reactant: CC(=S)C([SiH3])(CF)CBr
Product: C/C(S[SiH3])=C(\CF)CBr
Reaction energy: -12.5 kcal/mol

Reactant: CC(=S)C([SiH3])(CF)CBr
Product: CC=S.F/C=C(/[SiH3])CBr
Reaction energy: 24.6 kcal/mol

Reactant: C/C=C(\N)C1=COC1
Product: C=C(C=O)/C(N)=C/C
Reaction energy: -25.1 kcal/mol

Reactant: CCC(=O)CN(C)CS
Product: CCC(=O)C[NH+](C)C[S-]
Reaction energy: 15.7 kcal/mol

Reactant: CCC(=O)CN(C)CS
Product: CCC1(O)CN(C)CS1
Reaction energy: -7.8 kcal/mol

Reactant: CCC(=O)CN(C)CS
Product: C/N=C\S.C=C(O)CC
Reaction energy: 20.1 kcal/mol

Reactant: CCC(=O)CN(C)CS
Product: C/C=C(\O)CN(C)CS
Reaction energy: 8.2 kcal/mol

Reactant: NC1=CNC(=O)C1
Product: NC1=CN=C(O)C1
Reaction energy: 10.9 kcal/mol

Reactant: NC1=CNC(=O)C1
Product: N=C/C(N)=C\C=O
Reaction energy: 18.6 kcal/mol

Reactant: NC1=CNC(=O)C1
Product: C=C(N)C=N.[C-]#[O+]
Reaction energy: 26.6 kcal/mol

Reactant: NC1=CNC(=O)C1
Product: Nc1c[nH]c(O)c1
Reaction energy: 9.6 kcal/mol

Reactant: NC1=CNC(=O)C1
Product: C=C(N)CN=C=O
Reaction energy: 9.6 kcal/mol